[R]C=CC=C with phosphine (addition): computed barriers for 6 substituents R (gas phase, electronic energies; relative to separate molecules; lowest routes found)

R = carboxymethyl: C=C/C=C/CC(=O)O.P → C=CCC(P)CC(=O)O

barrier, reaction energy (kcal/mol)
R = carboxymethyl, 50.7 ± 0.6, -19.4 ± 0.6
R = propargyl, 51.8 ± 0.6, -19.3 ± 0.6
R = ethyl, 48.8 ± 0.5, -18.6 ± 0.5
R = dihydroxyboryl, 47.9 ± 0.6, -19.8 ± 0.6
R = trifluoromethoxy, 51.2 ± 0.7, -19.3 ± 0.7
R = H, 49.9 ± 0.4, -21.2 ± 0.3